Isomers by computed energy, kcal/mol (gas phase, no zero-point energy; best shapes found; ±0.6 kcal/mol)

isomer,energy
C/C=N/CP1[C@H](C)SC[C@@H]1O,0.0
C[C@@H]1SC[C@@H]2OCCNCP21,1.9
C=CNCP1[C@H](C)SC[C@@H]1O,4.1
C=CNCP(C=O)C(C)SC,15.4

---

isomer,energy
C=CC(C)(CC)CBN,0.0
CCC1(C)CC[NH+]2[BH2-]C21,21.4
C=CC(C)(CN)CBC,37.8
C=C[C@@](C)(CC)[C@@H]1[BH2-][NH2+]1,37.9

---

isomer,energy
F[C@H]1C=C[C@@H](P)C1,0.0
FC/C=C\CC=P,21.7
F/C=C/[C@@H]1C[C@@H]1P,25.7

---

isomer,energy
CC(=O)C(=O)NCO,0.0
CC(=O)C(=O)OCN,6.2
CC(=O)C1(O)NCO1,28.7
C[C@@]1(O)O[C@]12NCO2,52.2